Computed reactions, easiest found (electronic energies, gas phase; reactants and products apart; closed-shell steps only)

reaction, barrier, reaction energy (kcal/mol)
C[C@@]1(N)OOON(Cl)[C@]1(O)Br>>C[C@@](N)(O[O-])[C@@](O)(Br)[N+](=O)Cl  7.0 ± 0.8  -4.9 ± 2.1
C[C@@]1(N)OOON(Cl)[C@]1(O)Br>>Br.CC1(N)OOON(Cl)C1=O  26.2 ± 0.8  6.4 ± 0.8
CC(OCC=O)N(C)S>>CC(OCC=O)[NH+](C)[S-]  42.6 ± 0.6  6.4 ± 0.6
CC(OCC=O)N(C)S>>C=CO.CC(=O)N(C)S  58.4 ± 0.6  -5.0 ± 0.6
CC(OCC=O)N(C)S>>C=COCC=O.CNS  75.5 ± 0.6  23.7 ± 0.6
CC(OCC=O)N(C)S>>C/C=N/S.COCC=O  90.6 ± 0.6  17.9 ± 0.6
OC1=CC(S)OCO1>>C=O.O=C(O)/C=C/S  30.4 ± 0.6  1.4 ± 0.6
OC1=CC(S)OCO1>>C=O.O=C(O)CC=S  39.5 ± 0.6  4.8 ± 0.6
OC1=CC(S)OCO1>>O[C@@]12C[C@@H](OCO1)S2  41.2 ± 0.6  8.3 ± 0.6
OC1=CC(S)OCO1>>OCO/C(O)=C\C=S  45.3 ± 0.6  5.7 ± 0.6
OC1=CC(S)OCO1>>O=C=CC(S)OCO  51.2 ± 0.6  12.6 ± 0.6
OC1=CC(S)OCO1>>O=C1CC(S)OCO1  52.6 ± 0.6  -15.1 ± 0.6
OC1=CC(S)OCO1>>OC1=C=COCO1.S  62.6 ± 0.6  56.2 ± 0.6
FC1(Br)CCS1.SC1=CCC=N1>>F[C@@]1(Br)C[C@H]([C@@H]2CCC(S)=N2)S1  49.6 ± 0.8  -28.8 ± 0.8
FC1(Br)CCS1.SC1=CCC=N1>>F[C@@]1(Br)CC[C@H]2C[C@@H](S1)C(S)=N2  49.7 ± 2.2  -39.9 ± 0.8
FC1(Br)CCS1.SC1=CCC=N1>>F[C@@]1(Br)CCS[C@H]2C[C@@H]1C(S)=N2  53.2 ± 2.2  -42.1 ± 0.8
CCOC(=S)S.O/C=C(\O)CCl>>CCOC(=S)SC(O)(CO)CCl  24.1 ± 0.8  -19.5 ± 0.8
CCOC(=S)S.O/C=C(\O)CCl>>CCOC(S)(S)O/C=C(\O)CCl  40.3 ± 0.8  6.8 ± 0.8
CCOC(=S)S.O/C=C(\O)CCl>>CCO[C@@H](S)S[C@@](O)(C=O)CCl  41.8 ± 0.9  -7.3 ± 0.8
CCOC(=S)S.O/C=C(\O)CCl>>CCO.O/C=C(/CCl)OC(=S)S  51.2 ± 0.8  8.9 ± 0.8
CC1(C)SCNOC1O>>CC(C)(C=O)SCNO  49.9 ± 0.6  8.1 ± 0.6
CC1(C)SCNOC1O>>C=NOC(O)C(C)(C)S  57.8 ± 0.6  5.5 ± 0.6
CC1(C)SCNOC1O>>C=C(C)C(O)ONCS  72.3 ± 2.1  19.2 ± 0.7
CC1(C)SCNOC1O>>CC1(C)S[C@@H](N)O[C@H]1O  76.0 ± 0.6  -38.6 ± 0.6
CC1(C)SCNOC1O>>CC(C)(O)C1ONCS1  78.6 ± 0.6  3.8 ± 0.6
CC1(C)SCNOC1O>>CC(C)SCNOC=O  91.6 ± 0.6  0.3 ± 0.6